Computed reactions, easiest found (electronic energies, gas phase)

reaction, barrier, reaction energy (kcal/mol)
F[C@H]1O[C@H]2OS[C@H]21 >> O=COC(F)C=S  41 ± 2  -38 ± 1
F[C@H]1O[C@H]2OS[C@H]21 >> O=CC1C(F)S1=O  59 ± 2  -7 ± 1